Isomers by computed energy, kcal/mol (gas phase, no zero-point energy; best shapes found; from a machine-learned potential)

CC1(OCC=S)C=CC=NC1 < CC1(OCC=S)C=NC=CC1 < C=N/C=C\C=C(/C)OCC=S
0.0, 1.8 ± 0.8, 14.2 ± 0.8

C=C(C#N)CC(C)Cl < C=CCC(C)(Cl)C#N < C=C1CC(C)(Cl)C1=N < C[C@]1(Cl)C(=N)[C@@H]2C[C@@H]21
0.0, 6.2 ± 0.6, 21.3 ± 0.6, 29.6 ± 0.6

C/C(Br)=C/N=C/CF < C=C(Br)/C=N/CCF < C/C(Br)=C/N/C=C/F < C[C@]1(Br)C=N[C@H]1CF
0.0, 1.4 ± 0.6, 3.1 ± 0.6, 5.5 ± 0.6

C/C=C1\OC(C)(C)C=C1F < CCC1=C(F)C=C(C)CO1 < C=C(C)/C=C(/F)C(=O)CC < CCC/C(C)=C\C(F)=C=O
0.0, 4.8 ± 0.7, 7.0 ± 0.7, 23.3 ± 0.7

CC1=NC(O)OC=C1 < CC1(O)C=COC=N1 < CC(=O)/C=C\OC=N < C=CO/C=N\C(C)=O
0.0, 2.8 ± 0.6, 9.3 ± 0.6, 12.3 ± 0.6

CC/N=N/O < CCNN=O < CCON=N
0.0, 1.1 ± 0.3, 6.8 ± 0.3

CCC(=S)C(F)CNC < CC/C(=C\F)SCNC < CC/C(CF)=[S+]\[CH-]NC
0.0, 1.1 ± 0.6, 35.4 ± 0.6

CO/C(C)=N\C(=O)CCl < COC/C(Cl)=N/C(C)=O < COC(C)/N=C(/Cl)C=O < CO/C(C)=N\C1(Cl)CO1 < COC(C)(Cl)/N=C1/CO1 < C=C(NC1(Cl)CO1)OC
0.0, 8.8 ± 0.6, 23.2 ± 0.6, 33.8 ± 0.6, 40.1 ± 0.6, 42.5 ± 0.6

CC([O-])(O)CCl < CC(O)(O)[CH-]Cl < [CH2-]C(O)(O)CCl
0.0, 25.3 ± 0.4, 34.2 ± 0.5

C=CC(=O)C1CN1 < C/C=C1/C=CNO1 < C=CC1=CCNO1 < C1=C2ONCC2C1
0.0, 18.9 ± 0.5, 23.9 ± 0.5, 48.7 ± 0.5